Computed reactions and their energies (electronic energies, gas phase; reactants and products apart; closed-shell steps only; ±0.6 kcal/mol)

{"reactant": "C[Si](C)(C)CF.NO", "reactions_kcal_mol": [{"product": "C.C[Si](C)(CF)ON", "reaction_energy": -24.6}]}